[R]COC(C)=O with hydrogen bromide (addition): calculated barriers against R (gas phase, no zero-point energy; relative to separate molecules; lowest routes found; from a machine-learned potential, ±0.6 kcal/mol)

R = methoxy: Br.COCOC(C)=O → COCOC(C)(O)Br

R,barrier / kcal/mol,reaction energy / kcal/mol
mercapto,19,6
propargyl,17,4
2-oxopropyl,18,4
methoxy,20,7
hydroxymethyl,18,4
methyl,15,4
H,16,4
methylsulfinyl,21,4
fluoromethyl,19,5
isopropenyl,16,3